Calculated barriers (gas phase, no zero-point energy; relative to separate molecules; closed-shell steps only; machine-learned potential)

{"reactant": "CC/C(SC)=C(\\C)SC", "reactions_ev": [{"product": "C.C=C(SC)C(=C)SC", "barrier": 3.55, "error": 0.09, "type": "loss of methane"}]}

{"reactant": "CCPOC(O)OC", "reactions_ev": [{"product": "CCPO.COC=O", "barrier": 1.71, "error": 0.02}, {"product": "CCPOC=O.CO", "barrier": 1.8, "error": 0.02, "type": "loss of methanol"}, {"product": "C=C.COC(O)OP", "barrier": 2.52, "error": 0.02, "type": "loss of ethylene"}, {"product": "CCP.COC(=O)O", "barrier": 2.88, "error": 0.02}, {"product": "CCPOC.O=CO", "barrier": 3.23, "error": 0.02, "type": "loss of formic acid"}, {"product": "C.C=POC(O)OC", "barrier": 3.95, "error": 0.09, "type": "loss of methane"}]}

{"reactant": "C=CCBr.N=C=C1CC1=O", "reactions_ev": [{"product": "C[C@@H](CBr)[C@@]1(C#N)CC1=O", "barrier": 0.84, "error": 0.03, "type": "addition"}, {"product": "N#CC1(CCCBr)CC1=O", "barrier": 0.92, "error": 0.03, "type": "addition"}]}

{"reactant": "CSC(C)([OH2+])C(C)(C)O", "reactions_ev": [{"product": "C/[S+]=C(/C)C(C)(C)O.O", "barrier": 0.35, "error": 0.03, "type": "dissociation"}, {"product": "CSC(C)(O)C(C)(C)[OH2+]", "barrier": 0.38, "error": 0.03, "type": "[1,4] hydrogen shift"}, {"product": "C[SH+]C(C)(O)C(C)(C)O", "barrier": 1.21, "error": 0.03, "type": "[1,3] hydrogen shift"}]}

{"reactant": "CCC(C)(S)SCO", "reactions_ev": [{"product": "CCC(C)=S.OCS", "barrier": 1.67, "error": 0.02}, {"product": "C=O.CCC(C)=S.S", "barrier": 2.16, "error": 0.02}, {"product": "C/C=C(/C)SCO.S", "barrier": 2.3, "error": 0.02, "type": "loss of hydrogen sulfide"}, {"product": "C=C(CC)SCO.S", "barrier": 2.35, "error": 0.02, "type": "loss of hydrogen sulfide"}, {"product": "C=O.CCC(C)(S)S", "barrier": 2.37, "error": 0.02, "type": "loss of formaldehyde"}, {"product": "C/C=C(\\C)S.OCS", "barrier": 2.81, "error": 0.09}, {"product": "CC.CC(=S)SCO", "barrier": 3.33, "error": 0.02, "type": "loss of ethane"}]}

{"reactant": "N#CCC=[NH2+]", "reactions_ev": [{"product": "N=CCC#[NH+]", "barrier": 1.56, "error": 0.02, "type": "[1,5] hydrogen shift"}, {"product": "[NH+]#C/C=C\\N", "barrier": 3.0, "error": 0.02}, {"product": "C=C=[N+]=CN", "barrier": 3.05, "error": 0.02, "type": "[1,3] shift of a group"}, {"product": "[NH+]#CC[C]N", "barrier": 3.55, "error": 0.02, "type": "[1,4] hydrogen shift"}]}